[3,3] sigmatropic shift, calculated barrier and reaction energy (gas phase, no zero-point energy; closed-shell steps only; from a machine-learned potential)

barrier, reaction energy in kJ/mol
C=C=C1CCC/C(=N\CN)O1 | NCN1CC#CCCCC1=O | 206 ± 3 | -37 ± 3
C=COCC(C)=C(C)C | C=C(C)C(C)(C)CC=O | 128 ± 2 | -67 ± 2
CC#CC1CC(N)=CS1 | CC1=C=CCC1(N)C=S | 242 ± 9 | 203 ± 3
C/C(F)=C/C(N)C=C=N | C#CNC(C)(F)/C=C/N | 194 ± 3 | 41 ± 3
C=C1C[C@H]2C=C[C@@]2(C)O1 | CC1=C[C@@H]2CC(=O)C[C@H]12 | 147 ± 2 | -75 ± 2
C=C1[C@H](O)C[C@H](C#N)[C@@H]1Cl | OC1CC=C=NC/C1=C\Cl | 268 ± 3 | 178 ± 3
CC/C=C(\N)C(=N)CC#N | C=C=NC(CC)C(N)=C=N | 286 ± 3 | 197 ± 3
C=CCC(C)/C(F)=N/C | C=CCN(C)/C(F)=C\C | 214 ± 3 | 75 ± 3
C=C1N=C(C(C)=O)C(CF)O1 | CC(=O)/C(=C/CF)N1CC1=O | 288 ± 9 | 127 ± 3
C=C/C=C/COC#CC | C=CC(C=C)C(C)=C=O | 74 ± 2 | -134 ± 2
C=C1CC(=O)C(=O)C1O | C=C1COC(=C=O)C1O | 296 ± 9 | 132 ± 2
C=C=CCN=C=CC(C)(C)O | C=CC(=C)C(C#N)C(C)(C)O | 89 ± 3 | -181 ± 3